Calculated relative energies of isomers, kcal/mol (gas phase, no zero-point energy; best shapes found; ±0.6 kcal/mol)

N/N=C1\C(=S)CCC1N  0
N=[NH+]C1=C([S-])CCC1N  10
N=NC1=C(S)CCC1N  11
N/N=C1/C(=[NH2+])CCC1[S-]  19

---

CN1C=C(Cl)OCC1  0
C=COC(Cl)/C=N/C  11
CN1C[C@H]2O[C@@H](Cl)[C@H]21  28

---

C/C(C(N)=O)=C1\CN1  0
Cc1[nH]oc(=N)c1C  9
C=C1NOC(N)=C1C  23
C=C(NO)C(C)=C=N  46